Calculated reactions, lowest barriers found (gas phase, electronic energies; relative to the pair in contact; products in contact; machine-learned potential, ±3 kJ/mol)

reaction, barrier, reaction energy (kJ/mol)
O.O=C=C=C1C=CC(=[N+]([O-])[O-])C=C1>>O.O=C=CC1=C=CC(=[N+]([O-])[O-])C=C1  147  +140
C=[N+]([O-])[O-].COC(=O)OCF>>CC[N+](=O)[O-].O=C([O-])OCF  72  -177
C=[N+]([O-])[O-].COC(=O)OCF>>C=[N+]([O-])OC.O=C([O-])OCF  76  -48
C=[N+]([O-])[O-].COC(=O)OCF>>C=[N+]([O-])OCF.COC(=O)[O-]  247  -16